Calculated barriers (gas phase, electronic energies; machine-learned potential)

**C=C([C@@H](CS)N=O)[C@@H](C)NC**

| product | barrier (kJ/mol) | kind |
|---|---|---|
| C=C(/C(C)=[NH+]/C)C(CS)[N-]O | 169 ± 9 | [1,5] hydrogen shift |
| CNC(C)/C(C)=C(/CS)N=O | 327 ± 3 | [1,3] hydrogen shift |